Loss of formaldehyde, calculated barrier and reaction energy (electronic energies, gas phase; products apart; closed-shell steps only)

(barrier, reaction energy; kcal/mol)
CCC(NC)N(C)CO | C=O.CCC(NC)NC | 40 ± 1 | 19 ± 1
C=C=C(CO)SC | C=O.CC#CSC | 46 ± 1 | 19 ± 1
COC(CO)N=N | C=O.N/N=C\CO | 47 ± 1 | 8 ± 1
OCOC1(Cl)CC=C1F | C=O.OC1(Cl)CC=C1F | 50 ± 1 | 15 ± 1
CN(CO)C(=O)C(N)F | C=O.CNC(=O)C(N)F | 55 ± 1 | 17 ± 1
CNC(C=O)CC=O | C=C(C=O)NC.C=O | 60 ± 1 | 19 ± 1
OCC1=CCCC1 | C1=CCCC1.C=O | 82 ± 2 | 21 ± 1